Calculated reaction energies (gas phase, no zero-point energy; reactants and products apart; closed-shell steps only; machine-learned potential)

Start: C=COC(C)/C=C/CN
- C/C=C/C(CN)CC=O: ΔE = -17.1 ± 0.6 kcal/mol
- C=C/C=C/CN.CC=O: ΔE = 4.5 ± 0.6 kcal/mol
- C/C=C/CCN.C=C=O: ΔE = 5.3 ± 0.6 kcal/mol
- CC=C=CCN.CC=O: ΔE = 17.4 ± 0.6 kcal/mol
- C/C=[O+]\[C-](C)/C=C/CN: ΔE = 39.2 ± 2.1 kcal/mol

* * *

Start: Fc1cc[nH]c1.NOC/C=N\S
- NOC[C@H](NS)[C@@H]1C=NC=C1F: ΔE = -0.6 ± 0.8 kcal/mol
- NO/C=C/N(S)C1(F)C=CNC1: ΔE = 0.4 ± 0.8 kcal/mol
- NO/C=C/N(S)C1CNC=C1F: ΔE = 10.7 ± 0.8 kcal/mol
- NOC/C(=N\S)C1NCC=C1F: ΔE = -2.1 ± 0.8 kcal/mol

* * *

Start: C=C/C(O)=C/C(=C)F
- C=CC(=O)/C=C(\C)F: ΔE = -5.8 ± 0.6 kcal/mol
- C=C=CC(=O)C=C.F: ΔE = 21.5 ± 0.6 kcal/mol
- C=CC1(O)C=C(F)C1: ΔE = 18.9 ± 0.6 kcal/mol
- C/C(F)=C\C1(O)C=C1: ΔE = 40.3 ± 0.6 kcal/mol

* * *

Start: C=C[C@]1(F)OC[C@H]1C
- C=CC.C=CC(=O)F: ΔE = -3.7 ± 0.6 kcal/mol
- C=C=C1OCC1C.F: ΔE = 34.6 ± 0.6 kcal/mol
- C=C/C(F)=C/C.C=O: ΔE = 15.8 ± 0.6 kcal/mol
- C=CCO/C(F)=C/C: ΔE = 6.0 ± 0.6 kcal/mol

* * *

Start: C=COC/C=C/CC
- C=CC(CC)CC=O: ΔE = -15.6 ± 0.3 kcal/mol
- C=C=CCC.CC=O: ΔE = 16.9 ± 0.4 kcal/mol
- C=C/C=C\C.C=CO: ΔE = 12.1 ± 0.3 kcal/mol
- CCC1=CCOC1C: ΔE = -19.8 ± 0.3 kcal/mol

* * *

Start: C=COC(C=C)[N+](=O)[O-]
- O=CCC/C=C/[N+](=O)[O-]: ΔE = -16.0 ± 0.6 kcal/mol
- C=CO/C=C/CON=O: ΔE = 1.1 ± 0.6 kcal/mol
- C=C[C@H]1O[C@@H]2CON1O2: ΔE = -3.5 ± 0.6 kcal/mol
- C=CO/C=C\CON=O: ΔE = 1.1 ± 0.6 kcal/mol
- C=C[C@H]1O[C@H]2CON1O2: ΔE = -2.9 ± 0.6 kcal/mol
- C=COC(C=C)ON=O: ΔE = -1.3 ± 0.6 kcal/mol
- C=C=COC=C.O=NO: ΔE = 31.8 ± 0.6 kcal/mol

* * *

Start: CC[C@H](N)[C@H](Cl)ON
- CC/C(N)=C/ON.Cl: ΔE = 18.4 ± 0.6 kcal/mol
- CCC([NH3+])[C-](Cl)ON: ΔE = 61.5 ± 0.6 kcal/mol
- CC/C(N)=C\Cl.NO: ΔE = 17.9 ± 0.6 kcal/mol
- C/C=C/C(Cl)ON.N: ΔE = 16.7 ± 0.6 kcal/mol

* * *

Start: CC1(C)CNCNN1
- C=NCC(C)(C)NN: ΔE = 11.2 ± 0.6 kcal/mol
- C=NNC(C)(C)CN: ΔE = 4.5 ± 0.6 kcal/mol
- CC1(C)CN[CH-]N[NH2+]1: ΔE = 71.2 ± 0.6 kcal/mol
- C.CC1=CNCNN1: ΔE = 17.0 ± 0.6 kcal/mol

* * *

Start: C=COC(S)/C=C\O
- C=CO.O=C/C=C\S: ΔE = 2.5 ± 0.6 kcal/mol
- O=CCC(O)/C=C/S: ΔE = -14.4 ± 0.6 kcal/mol
- C=CO.O/C=C\C=S: ΔE = 0.6 ± 0.6 kcal/mol

* * *

Start: C=C(/C=N/COC)C(O)=S
- C=C=CNCOC.O=C=S: ΔE = 13.2 ± 0.7 kcal/mol
- C=C(/C=N/COC)C(=O)S: ΔE = 1.2 ± 0.7 kcal/mol
- COCN1C=C(C(O)=S)C1: ΔE = 15.1 ± 0.7 kcal/mol
- C=NCC(=C)C(O)=S.C=O: ΔE = 19.1 ± 0.7 kcal/mol
- COC/N=C/C1(C)SC1=O: ΔE = 5.8 ± 0.7 kcal/mol
- CO/C=N/C=C(\C)C(O)=S: ΔE = -15.7 ± 0.7 kcal/mol

* * *

Start: C=C=C(N)S/N=C/N
- C=CC(N)=S.N#CN: ΔE = -24.8 ± 0.6 kcal/mol
- C=C=C(N)SNC=N: ΔE = 1.0 ± 0.6 kcal/mol
- C#CC1(N)SN1CN: ΔE = 20.0 ± 0.6 kcal/mol

* * *

Start: FCC[F+][Al-]([Cl])([Cl])[Cl]
- CC(F)[F+][Al-]([Cl])([Cl])[Cl]: ΔE = -10.2 ± 0.6 kcal/mol
- FCC[Cl+][Al-]([F])([Cl])[Cl]: ΔE = -7.0 ± 0.6 kcal/mol
- FC[CH](F)[Al-]([Cl])([Cl])[ClH+]: ΔE = 48.8 ± 0.6 kcal/mol